Reactions found by calculation (electronic energies, gas phase; relative to separate molecules; products apart, ions in contact; machine-learned potential)

C/C=C\OCC[CH:1]([OH:2])[Cl:3]>>C/C=C\OCC[CH:1]=[O:2].[ClH:3]
broken C1-Cl3, O2-H4; formed Cl3-H4
activation energy 36.1 ± 0.6 kcal/mol; reaction energy 12.8 ± 0.6 kcal/mol

C/C=C\OC[CH2:1][CH:2](O)[Cl:3]>>C/C=C\OC/[CH:1]=[CH:2]/O.[ClH:3]
broken C1-H4, C2-Cl3; formed Cl3-H4
activation energy 49.0 ± 0.6 kcal/mol; reaction energy 20.8 ± 0.6 kcal/mol

C/[CH:1]=C\[O:2][CH2:3][CH2:4]C(O)Cl>>C[CH2:1]C=[O:2].OC(Cl)[CH:4]=[CH2:3]
broken O2-C3, C4-H5; formed C1-H5
activation energy 49.8 ± 0.6 kcal/mol; reaction energy 9.2 ± 0.6 kcal/mol

C/C=C\OC[CH2:1][CH:2](Cl)[OH:3]>>C/C=C\OC/[CH:1]=[CH:2]/Cl.[OH2:3]
broken C1-H4, C2-O3; formed O3-H4
activation energy 79.5 ± 0.6 kcal/mol; reaction energy 19.3 ± 0.6 kcal/mol

C/C=C\OC[CH2:1][CH:2](Cl)[OH:3]>>C/C=C\OC[CH3:1].Cl[CH:2]=[O:3]
broken C1-C2, O3-H4; formed C1-H4
activation energy 94.2 ± 0.6 kcal/mol; reaction energy 12.6 ± 0.6 kcal/mol


CO[CH:2](N)N=[CH2:1].FC1([CH:4]=[CH2:3])CN1>>CO/[C:2](N)=N/[CH2:1][CH2:3][CH2:4]C1(F)CN1
broken C2-H5; formed C1-C3, H5-C4
activation energy 28.6 ± 0.8 kcal/mol; reaction energy -44.6 ± 0.8 kcal/mol


CCC[N:1]([OH:2])[SH:3]>>CCC[N:1]=[S:3].[OH2:2]
broken N1-O2, S3-H4; formed O2-H4
activation energy 39.7 ± 0.4 kcal/mol; reaction energy -9.4 ± 2.0 kcal/mol

CCC[N:1]([OH:2])[SH:3]>>CCC/[N:1]=[SH:3]\[OH:2]
broken N1-O2; formed O2-S3
activation energy 45.1 ± 0.4 kcal/mol; reaction energy -1.7 ± 0.4 kcal/mol

CC[CH2:1][N:2](S)[OH:3]>>CC/[CH:1]=[N:2]/S.[OH2:3]
broken C1-H4, N2-O3; formed O3-H4
activation energy 52.0 ± 2.0 kcal/mol; reaction energy -27.0 ± 0.4 kcal/mol

CCC[N:1]([OH:2])[SH:3]>>CCC[N:1]=[O:2].[SH2:3]
broken N1-S3, O2-H4; formed S3-H4
activation energy 53.4 ± 2.0 kcal/mol; reaction energy 12.7 ± 0.4 kcal/mol


CC1=C(OC#CF)[S:1][CH2:2]1>>CC(C(OC#CF)=[S:1])=[CH2:2]
broken S1-C2
activation energy 25.9 ± 0.6 kcal/mol; reaction energy -12.5 ± 0.6 kcal/mol


C=C[C:2](N)(N)[SH:3].CC[CH:1]=C=C=S>>C=C[C:2](N)=[NH2+].CC[CH:1](C#C[S-])[SH:3]
broken C2-S3; formed C1-S3
activation energy 14.5 ± 0.8 kcal/mol; reaction energy -23.9 ± 0.8 kcal/mol

C=[CH:3]C(N)(N)S.CC[CH:1]=C=C=[S:2]>>C=[C:3](C(N)(N)S)[S:2]C#C[CH2:1]CC
broken C3-H4; formed C1-H4, S2-C3
activation energy 48.8 ± 0.8 kcal/mol; reaction energy -18.2 ± 0.8 kcal/mol

C=[CH:3]C(N)(N)S.CC[CH:1]=C=C=[S:2]>>C=[C:3](C(N)(N)S)[CH:1](C#C[SH:2])CC
broken C3-H4; formed C1-C3, S2-H4
activation energy 50.0 ± 0.9 kcal/mol; reaction energy -18.4 ± 0.8 kcal/mol


CN(C)[C:2](C)([NH:1]C)[F:3]>>CN(C)/[C:2](C)=[N:1]\C.[FH:3]
broken N1-H4, C2-F3; formed F3-H4
activation energy 27.4 ± 0.6 kcal/mol; reaction energy 14.5 ± 0.6 kcal/mol

CN(C)[C:2](F)([NH:1]C)[CH3:3]>>CN(C)[C:2](F)=[CH2:3].C[NH2:1]
broken N1-C2, C3-H4; formed N1-H4
activation energy 75.6 ± 0.6 kcal/mol; reaction energy 26.2 ± 0.6 kcal/mol

C[C:3](F)([NH:2][CH3:1])[N:4](C)C>>C[C:3](F)=[NH:2].C[N:4](C)[CH3:1]
broken C1-N2, C3-N4; formed C1-N4
activation energy 83.5 ± 0.6 kcal/mol; reaction energy 13.4 ± 0.6 kcal/mol